Calculated reactions, lowest barriers found (electronic energies, gas phase; products apart; closed-shell steps only; machine-learned potential, ±3 kJ/mol)

reaction, barrier, reaction energy (kJ/mol)
CN(C)C1C=CNC=C1 >> C1=CCNC=C1.C=NC  233  87
CN(C)C1C=CNC=C1 >> CN(C)[C@@H]1[C@@H]2C=NC[C@@H]21  295  50